Isomers, calculated energies in kJ/mol (gas phase, electronic energies; best shapes found; ±1.7 kJ/mol)

CC1=CNCC1(C)C < C=N/C=C(/C)C(C)C < CC1[C]NCC1(C)C < CC1C=[NH+][CH-]C1(C)C
0, 59, 123, 138

C=CC(=O)O/C(C)=[O+]\C < C=C/C(OC(C)=O)=[O+]/C < COC1=CC[O+]=C(C)O1 < C=C1OCC/C(=[O+]/C)O1 < C=C=C(OC)OC(C)=[OH+]
0, 13, 35, 48, 149